Loss of propene, calculated reaction energy and barrier (electronic energies, gas phase; products apart; closed-shell steps only)

(reaction energy, barrier; kJ/mol)
CC(C)C(C)N=S | C/C=N/S.C=CC | 38 ± 9 | 152 ± 9
CC(C)C(C)N=S | C/C=N\S.C=CC | 39 ± 9 | 159 ± 9
C=CC[C@H]1COC(=O)[C@@H]1P(C)C | C=CC.CP(C)C1=CCOC1=O | 78 ± 4 | 204 ± 4
C=CCN(CC)CCl | C=CC.CC/N=C/Cl | 64 ± 2 | 217 ± 2
C=CCC1COC(=O)C1 | C=CC.O=C1C=CCO1 | 87 ± 2 | 221 ± 2
C=CCC1CCOC1=O | C=CC.O=C1C=CCO1 | 86 ± 2 | 230 ± 2
CCCC(C)=C=NC=O | C=CC.CC#CNC=O | 114 ± 3 | 233 ± 3
CC(CF)N=C=C=O | C=CC.N#CC(=O)F | -112 ± 2 | 251 ± 3
C=CCN(CC)CCl | C/C=N/CCl.C=CC | 66 ± 2 | 253 ± 2
C=CCC1COC(=O)C1 | C=CC.O=C1CC=CO1 | 97 ± 2 | 254 ± 2
C/C(F)=C\CC(C)C | C=CC.C=CC(C)F | 115 ± 2 | 269 ± 2
CC(C)C(C)CSC[SiH3] | C=CC.CCCSC[SiH3] | 101 ± 3 | 480 ± 3